Easiest computed reactions found for S=C=S, by partner (gas phase, no zero-point energy; relative to the pair in contact; products in contact; closed-shell steps only; from a machine-learned potential)

barrier and reaction energy in kcal/mol
acetaldehyde enolate → C=COC(=S)[S-]   1.1 ± 0.4   -21.8 ± 0.5
cyanomethanide → N#CCS[C][S-]   2.9 ± 0.6   2.5 ± 0.6
acetate → CC(=O)OC(=S)[S-]   4.6 ± 0.5   -7.2 ± 0.5
cyanide → N#CC(=S)[S-]   6.0 ± 0.4   -30.9 ± 0.3
chloride → S=C([S-])Cl   6.3 ± 0.3   2.9 ± 0.3
azide ion → [N-]=[N+]=NC(=S)[S-]   6.3 ± 0.4   -6.9 ± 0.5
nitrite → O=NOC(=S)[S-]   8.6 ± 0.4   -0.1 ± 0.4
dihydrogen phosphate → O=P(O)(O)OC(=S)[S-]   9.9 ± 0.6   -2.9 ± 0.6
hydroperoxide ion → O=S=C=S.[OH-]   13.0 ± 0.4   -1.8 ± 2.1
borohydride → B.S=C[S-]   14.0 ± 0.4   0.4 ± 0.3
methoxymethyl cation → C=O.C[S+]=C=S   50.2 ± 0.4   2.3 ± 0.5
acetylium → C1=[S+]S1.C=C=O   86.6 ± 2.1   53.6 ± 0.4